Easiest reactions found, calculated (gas phase, electronic energies; products apart; from a machine-learned potential)

Start: COCC(=O)C(C)SN=O
→ COCC(=O)C(C)=S.N=O: activation energy 173 ± 3 kJ/mol, ΔE = 129 ± 9 kJ/mol
→ COC/C(O)=C(\C)SN=O: activation energy 279 ± 3 kJ/mol, ΔE = 31 ± 3 kJ/mol  ([1,3] hydrogen shift)
→ COCC(=O)CCSN=O: activation energy 377 ± 3 kJ/mol, ΔE = -2 ± 3 kJ/mol

---

Start: C=C(O)CC(=C)SN
→ C=C(C)SN.C=C=O: activation energy 166 ± 2 kJ/mol, ΔE = 72 ± 2 kJ/mol  (loss of ketene)
→ C=C1CC(C)(O)NS1: activation energy 256 ± 2 kJ/mol, ΔE = -58 ± 2 kJ/mol
→ C=C(CC(C)=O)SN: activation energy 257 ± 2 kJ/mol, ΔE = -44 ± 2 kJ/mol  ([1,3] hydrogen shift)
→ NSC1CCC(=O)C1: activation energy 288 ± 9 kJ/mol, ΔE = -100 ± 2 kJ/mol
→ NS[C@]12CC[C@@]1(O)C2: activation energy 296 ± 9 kJ/mol, ΔE = 69 ± 2 kJ/mol
→ C#CO.C=C(C)SN: activation energy 330 ± 2 kJ/mol, ΔE = 212 ± 2 kJ/mol

---

Start: C=C(CCC)PN
→ CCC/C(C)=P\N: activation energy 207 ± 2 kJ/mol, ΔE = -21 ± 2 kJ/mol  ([1,3] hydrogen shift)
→ CCCC1CP1N: activation energy 234 ± 9 kJ/mol, ΔE = -7 ± 2 kJ/mol
→ C=C.C=C(C)PN: activation energy 247 ± 2 kJ/mol, ΔE = 109 ± 2 kJ/mol  (loss of ethylene)
→ CCCC1(C)NP1: activation energy 327 ± 2 kJ/mol, ΔE = 34 ± 2 kJ/mol
→ C=C=PN.CCC: activation energy 410 ± 2 kJ/mol, ΔE = 125 ± 2 kJ/mol

---

Start: C=C(O)C(=C=S)CCl
→ OC1=C(CCl)C(=S)C1: activation energy 93 ± 2 kJ/mol, ΔE = -31 ± 2 kJ/mol  (ring closure (ring of 4))
→ O[C@]12C[C@@]1(CCl)C2=S: activation energy 224 ± 2 kJ/mol, ΔE = 68 ± 2 kJ/mol
→ CC(=O)C(=C=S)CCl: activation energy 229 ± 2 kJ/mol, ΔE = -61 ± 2 kJ/mol  ([1,3] hydrogen shift)
→ C=C=O.SC#CCCl: activation energy 247 ± 2 kJ/mol, ΔE = 142 ± 2 kJ/mol  (loss of ketene)
→ C/C(O)=C1/C(=S)C1Cl: activation energy 262 ± 2 kJ/mol, ΔE = 66 ± 2 kJ/mol
→ C=C1OC(S)=C1CCl: activation energy 265 ± 3 kJ/mol, ΔE = 69 ± 2 kJ/mol